[1,2] shift of a group, calculated barrier (gas phase, electronic energies; closed-shell steps only)

barrier in kJ/mol
- SN1CCNNS1 → N=S1NCCN1S: 200 ± 9
- O=N[C@H]1OC[C@H]1Br → [O-][N+]1=COCC1Br: 158 ± 2
- N#CC(=O)O → [C-]#[N+]C(=O)O: 214 ± 1
- C=CC(=O)OC[N+](=O)[O-] → C=CC(=O)OCON=O: 262 ± 3
- CO[C@H]1NP[C@H](O)CO1 → COC1N[PH](O)=CCO1: 305 ± 3
- [BH3-]O[P+](OC)(OC)OC[N+](=O)[O-] → [BH3-]O[P+](OC)(OC)OCON=O: 266 ± 4